Calculated relative energies of isomers, kcal/mol (gas phase, no zero-point energy; best shapes found; machine-learned potential)

Br[C@H]1CSC=N[C@@H]1Br < C=C(Br)C(Br)NC=S < N=CSC/C(Br)=C\Br < C=C(Br)C(Br)/N=C/S
0.0, 11.6 ± 0.6, 20.6 ± 0.6, 21.6 ± 0.6

---

N/C(=C/S)C(F)NC=O < N[C@H]1O[C@]2(N)[C@@H](F)[C@@H]2S1 < N=CO[C@]1(N)[C@@H](F)[C@@H]1S < N=CS[C@H]1[C@H](F)[C@@]1(N)O < N=CO[C@@]1([NH3+])[C-](S)[C@@H]1F
0.0, 28.9 ± 0.6, 30.4 ± 0.6, 30.7 ± 0.6, 81.2 ± 0.6

---

CC1CNC(=O)C1=O < C=C(C)C(=O)C(N)=O < C=C(C)C(=O)C(=N)O < C=C1COC(N)C1=O < CC1=C(C(N)=O)OC1 < C=C(C)C1(O)OC1=N < C=C(C)C1(O)NC1=O
0.0, 5.5 ± 0.6, 19.8 ± 0.6, 28.4 ± 0.6, 29.9 ± 0.6, 48.8 ± 0.6, 49.2 ± 0.6

---

CN/N=C1/CCOC(=O)N1 < CNNC1=NC(=O)OCC1 < CNNC1=CCOC(=O)N1 < CNN/C(=C/C=O)NC=O
0.0, 7.3 ± 0.7, 12.5 ± 0.7, 21.9 ± 0.7

---

CC(C)=NC(C)N < C=C(C)NC(C)N < C=C(C)[N-]C(C)[NH3+] < C=C([CH2-])[NH2+]C(C)N
0.0, 0.9 ± 0.5, 46.7 ± 0.5, 59.3 ± 0.5

---

C[SiH2]C1=N[C@H](C)[C@](C)(O)C1=O < C/C=N\C([SiH2]C)=C(/O)C(C)=O < C=C/N=C([SiH2]C)\C(O)=C(/C)O < C[SiH2]C(=C=C(C)O)/N=C\CO
0.0, 8.9 ± 0.8, 28.3 ± 0.8, 47.6 ± 0.8

---

C/N=C(\CN)C(C)=O < CN(C)C1CNC1=O < CN(C)C(=C=O)CN
0.0, 2.6 ± 0.6, 22.4 ± 0.6

---

CC1CC(=O)OC1=O < CC1=CC(O)OC1=O < CC1=C(O)OC(=O)C1 < C=C1CC(O)OC1=O < CC(=C=O)CC(=O)O < CC(=C=O)C=C(O)O
0.0, 16.8 ± 0.3, 20.3 ± 0.3, 20.6 ± 0.3, 25.5 ± 0.3, 49.8 ± 0.3

---

C=C(CC(C)=O)C(C)=S < C=C(C)C(=S)CC(C)=O < CC(=O)/C=C1\CC1(C)S < CC(=O)C[C@]12C[C@@]1(C)S2
0.0, 1.0 ± 0.7, 23.0 ± 0.7, 25.6 ± 0.7

---

CC1CCC(=C=O)[SiH2]O1 < CC1CC=C([SiH3])C(=O)O1 < CC1=CCC([SiH3])C(=O)O1 < CC1(O)CC=C([SiH3])C1=O < C=C1CCC([SiH3])C(=O)O1 < CC(=O)CCC([SiH3])=C=O < CC1(O)CCC(=[SiH2])C1=O ≈ C/C(O)=C\CC([SiH3])=C=O
0.0, 20.7 ± 0.6, 22.5 ± 0.6, 26.6 ± 0.6, 26.9 ± 0.6, 34.4 ± 0.6, 46.4 ± 0.6, 46.4 ± 0.6